Loss of water, calculated (gas phase, no zero-point energy; products apart; closed-shell steps only; from a machine-learned potential, ±3 kJ/mol)

(reaction energy, barrier; kJ/mol)
- CCC(C)=C=C(C)N(C)O → C=NC(C)=C=C(C)CC.O: -91, 224
- C=NC(O)CNC → C=N/C=C/NC.O: 42, 292
- C/C(=C\Cl)C(C)(F)CCCO → C=CCC(C)(F)/C(C)=C/Cl.O: 53, 301
- C[C@H]1C=N[C@@H](C)[C@@]1(O)Cl → CC1=C(Cl)C(C)C=N1.O: 45, 314
- C/C=C(/O)C#CC(C)F → CC=C=C=C=C(C)F.O: 131, 329
- NC[C@H]([C@H](O)Cl)[C@H](F)NO → N=C(F)[C@H](CN)[C@H](O)Cl.O: -114, 291